Lowest calculated barriers found (gas phase, no zero-point energy; relative to the pair in contact; products in contact; closed-shell steps only; ±0.6 kcal/mol)

Reactions of N=CC(=O)O.[Br-]
→ N=CBr.O=[C-]O: barrier 93 kcal/mol   ΔE +75 kcal/mol

Reactions of N=Cc1ccco1.[Br-]
→ N=C/C([O-])=C/C=C/Br: barrier 48 kcal/mol   ΔE +27 kcal/mol